Calculated reactions (gas phase, no zero-point energy; relative to separate molecules; from a machine-learned potential, ±0.8 kcal/mol)

C[C@H]1[C@@H]2CN2[CH2:1]1.O=C=[C:3]=CN=[CH2:2]>>C[C@H]1[C@@H]2CN2[C@@H:1]1[C:3](=C=O)/C=N\[CH3:2]
broken C1–H4; formed C1–C3, H4–C2
Ea = 44 kcal/mol